Easiest reactions found, calculated (gas phase, electronic energies; reactants and products apart; closed-shell steps only; machine-learned potential)

F[C@@H]1O[C@]23C=C[C@@]12O3

| product | reaction energy (kJ/mol) | barrier (kJ/mol) | kind |
|---|---|---|---|
| O=C1O[C@@H](F)C2=C[C@H]12 | -244 ± 2 | 47 ± 2 |  |
| O=C1C=C/C(=C/F)O1 | -460 ± 2 | 82 ± 2 |  |

---

C=CNC(=C)Br.C[C@@H]1NC[C@@H]1O

| product | reaction energy (kJ/mol) | barrier (kJ/mol) | kind |
|---|---|---|---|
| C=C(Br)N[C@H](C)O[C@H]1CN[C@H]1C | -78 ± 4 | 185 ± 4 | addition |
| C=CN[C@H](Br)CN1C[C@H](O)[C@@H]1C | -96 ± 4 | 393 ± 4 | addition |

---

CO/C=C(/C)C(S)=C=O

| product | reaction energy (kJ/mol) | barrier (kJ/mol) | kind |
|---|---|---|---|
| CO/C=C(/C)C1SC1=O | -10 ± 3 | 190 ± 3 |  |
| CO/C=C(/C)C([S-])=C=[OH+] | 178 ± 3 | 222 ± 9 | [1,4] hydrogen shift |
| CO/C=C(/C)C(=S)C=O | -11 ± 3 | 225 ± 9 | [1,3] hydrogen shift |
| COC/C(C)=C(/[S-])C#[O+] | 32 ± 3 | 279 ± 3 | [1,4] hydrogen shift |

---

CCCO[C@@H](OC)[C@H](C)BS

| product | reaction energy (kJ/mol) | barrier (kJ/mol) | kind |
|---|---|---|---|
| C/C=C\OCCC.COBS | -37 ± 3 | 71 ± 3 |  |
| CCCOC(CB(C)S)OC | -47 ± 3 | 258 ± 3 |  |
| CCC.COC(=O)C(C)BS | -69 ± 3 | 370 ± 3 |  |
| C.CCCOC(=O)C(C)BS | -90 ± 3 | 418 ± 3 | loss of methane |

---

CC(=O)C1NCN=C1N=O

| product | reaction energy (kJ/mol) | barrier (kJ/mol) | kind |
|---|---|---|---|
| C=NC(N=O)C(=N)C(C)=O | 48 ± 3 | 260 ± 3 |  |

---

CC1=C(C)C(F)NC1

| product | reaction energy (kJ/mol) | barrier (kJ/mol) | kind |
|---|---|---|---|
| CC1=C(C)CN=C1.F | 30 ± 2 | 139 ± 2 | loss of hydrogen fluoride |
| Cc1c[nH]cc1C.F | -19 ± 2 | 156 ± 3 | loss of hydrogen fluoride |
| C[C@]1(F)[C@H]2NC[C@]21C | 162 ± 2 | 226 ± 3 |  |
| C[C@@H]1CN2[C@@H](F)[C@@]12C | 160 ± 2 | 393 ± 9 |  |

---

C[C@@]12C(=O)N1[C@H]2Br

| product | reaction energy (kJ/mol) | barrier (kJ/mol) | kind |
|---|---|---|---|
| CC1(Br)C=NC1=O | -98 ± 2 | 92 ± 3 |  |

---

CCCNC(=S)C(O)CC

| product | reaction energy (kJ/mol) | barrier (kJ/mol) | kind |
|---|---|---|---|
| CCC/N=C(/S)C(O)CC | 74 ± 3 | 183 ± 3 | [1,3] hydrogen shift |
| C=CC.CCC(O)C(=N)S | 134 ± 3 | 264 ± 3 | loss of propene |
| CCC[NH2+]/C([S-])=C(/O)CC | 127 ± 3 | 332 ± 3 | [1,3] hydrogen shift |
| C[CH-]C[NH2+]C(=S)C(O)CC | 393 ± 9 | 405 ± 9 | [1,3] hydrogen shift |
| C=NC(=S)C(O)CC.CC | 142 ± 3 | 413 ± 3 | loss of ethane |

---

CCC1CN2OC(=NS2)N1

| product | reaction energy (kJ/mol) | barrier (kJ/mol) | kind |
|---|---|---|---|
| CCC1CN=[S+]N=C([O-])N1 | -289 ± 3 | 81 ± 9 | ring opening |
| C/C=C/CN1OC(=N)NS1 | -69 ± 3 | 161 ± 3 |  |
| CCC1CN2OC(=N1)NS2 | 14 ± 3 | 235 ± 3 | [1,3] hydrogen shift |

---

OC1CC=C(OC/N=C/Cl)C1

| product | reaction energy (kJ/mol) | barrier (kJ/mol) | kind |
|---|---|---|---|
| C=N[C@@H](Cl)[C@H]1C[C@H](O)CC1=O | -72 ± 3 | 136 ± 3 | [3,3] sigmatropic shift |
| C=C(CCC=O)OC/N=C/Cl | 29 ± 3 | 264 ± 3 |  |
| Cl/C=N/COC1=CCC=C1.O | 42 ± 3 | 280 ± 3 | loss of water |
| C/C(=C\CC=O)OC/N=C/Cl | 32 ± 3 | 364 ± 3 |  |
| C/C=C(\CC=O)OC/N=C/Cl | 37 ± 3 | 374 ± 3 |  |

---

CCC1=C(F)C=C(N)OC1

| product | reaction energy (kJ/mol) | barrier (kJ/mol) | kind |
|---|---|---|---|
| C=C(CC)/C(F)=C\C(N)=O | -27 ± 3 | 66 ± 3 | ring opening |
| CCC1=COC(N)C=C1F | 7 ± 3 | 224 ± 3 | [1,5] hydrogen shift |
| CCC1=C(F)CC(=N)OC1 | -8 ± 3 | 252 ± 3 | [1,3] hydrogen shift |
| CCC1=C(F)C=C([NH-])[OH+]C1 | 221 ± 3 | 253 ± 3 | [1,3] hydrogen shift |

---

C=C1NSC1=O.S=C=C1SC1=S

| product | reaction energy (kJ/mol) | barrier (kJ/mol) | kind |
|---|---|---|---|
| O=C1SN=C1CSC1SC1=C=S | -75 ± 4 | 86 ± 4 | addition |